Computed reactions and barriers (gas phase, electronic energies; products apart; from a machine-learned potential, ±0.6 kcal/mol)

reactant: C[C@@:1]([C@@H](O)CCN)([NH2:2])[OH:3]
product: C[C:1](C(O)CCN)=[O:3].[NH3:2]
bonds: broken C1–N2, O3–H4; formed N2–H4
barrier: 45.4 kcal/mol
reaction energy: 7.1 kcal/mol

reactant: C[C@@:1]([C@@H](O)CCN)([NH2:2])[OH:3]
product: C[C:1](C(O)CCN)=[NH:2].[OH2:3]
bonds: broken C1–O3, N2–H4; formed O3–H4
barrier: 50.0 kcal/mol
reaction energy: 12.2 kcal/mol